Computed reactions, easiest found (gas phase, electronic energies; products apart; closed-shell steps only)

product, barrier, reaction energy (kJ/mol)

O=[N+]([O-])OCc1ccco1
C=C1OC=CC1O[N+](=O)[O-]	160 ± 3	66 ± 3
O=Cc1ccco1.O=NO	187 ± 3	-88 ± 3
O=C/C=C\C(=O)CON=O	318 ± 3	-61 ± 3

O=[N+]([O-])OCCc1ccccc1
O=CCc1ccccc1.O=NO	192 ± 4	-73 ± 4
C=Cc1ccccc1.O=[N+]([O-])O	210 ± 4	65 ± 4
O=NOOCCc1ccccc1	503 ± 10	132 ± 4

C=CCO[N+](=O)[O-]
C=CC=O.O=NO	180 ± 2	-91 ± 2
C=C=C.O=[N+]([O-])O	258 ± 2	110 ± 2

O=[N+]([O-])OCC1CCC1
O=CC1CCC1.O=NO	189 ± 3	-75 ± 3
C=C1CCC1.O=[N+]([O-])O	213 ± 3	76 ± 3

O=[N+]([O-])OCS
C=S.O=[N+]([O-])O	149 ± 2	77 ± 2
C=O.O=[N+]([O-])S	176 ± 2	13 ± 2
O=CS.O=NO	183 ± 2	-105 ± 2
C=O.O=NOS	205 ± 9	27 ± 2

O=[N+]([O-])OCCCl
O=CCCl.O=NO	190 ± 2	-71 ± 2
C=CCl.O=[N+]([O-])O	220 ± 2	69 ± 2
[O-][N+]1(Cl)OCCO1	328 ± 2	163 ± 2

O=[N+]([O-])OCF
O=CF.O=NO	177 ± 2	-129 ± 2
C=O.O=[N+]([O-])F	219 ± 2	110 ± 2

CCO[N+](=O)[O-]
CC=O.O=NO	194 ± 2	-75 ± 2
C=C.O=[N+]([O-])O	211 ± 2	84 ± 2